Computed reactions, easiest found (gas phase, electronic energies; reactants and products apart; from a machine-learned potential)

reactant: BrOC1C=NC1.C[C@@H]1C2=C(F)[C@H]21
product: C[C@H]1C=C(F)[C@@]1(Br)O[C@H]1C=NC1
reaction energy: -103 ± 1 kcal/mol
barrier: 3 ± 1 kcal/mol

---

reactant: CC[C@@](Cl)(CF)[C@](N)(F)S
product: CC[C@@](Cl)(CF)[C@]([NH3+])(F)[S-]
reaction energy: 15 ± 1 kcal/mol
barrier: 30 ± 1 kcal/mol

reactant: CC[C@@](Cl)(CF)[C@](N)(F)S
product: CCC(Cl)(CF)C(N)=S.F
reaction energy: -4 ± 1 kcal/mol
barrier: 33 ± 1 kcal/mol

reactant: CC[C@@](Cl)(CF)[C@](N)(F)S
product: CCC(Cl)(CF)C(=N)S.F
reaction energy: 10 ± 1 kcal/mol
barrier: 45 ± 1 kcal/mol

reactant: CC[C@@](Cl)(CF)[C@](N)(F)S
product: CCC(Cl)(CF)C(=N)F.S
reaction energy: 13 ± 1 kcal/mol
barrier: 50 ± 1 kcal/mol

reactant: CC[C@@](Cl)(CF)[C@](N)(F)S
product: C/C=C(\CF)C(N)(F)S.Cl
reaction energy: 16 ± 1 kcal/mol
barrier: 51 ± 1 kcal/mol

reactant: CC[C@@](Cl)(CF)[C@](N)(F)S
product: CC[C@](F)(CCl)[C@](N)(F)S
reaction energy: -2 ± 1 kcal/mol
barrier: 58 ± 1 kcal/mol

---

reactant: NP1CC(F)(S)C1
product: F.[NH2+]=P12CC1([S-])C2
reaction energy: 8 ± 1 kcal/mol
barrier: 41 ± 1 kcal/mol

reactant: NP1CC(F)(S)C1
product: F.NP1CC(=S)C1
reaction energy: 14 ± 1 kcal/mol
barrier: 46 ± 1 kcal/mol

reactant: NP1CC(F)(S)C1
product: F.NP1C=C(S)C1
reaction energy: 12 ± 1 kcal/mol
barrier: 51 ± 1 kcal/mol

reactant: NP1CC(F)(S)C1
product: NP1CC1(F)CS
reaction energy: 11 ± 1 kcal/mol
barrier: 62 ± 2 kcal/mol

reactant: NP1CC(F)(S)C1
product: CP(N)CC(F)=S
reaction energy: -8 ± 1 kcal/mol
barrier: 71 ± 1 kcal/mol

reactant: NP1CC(F)(S)C1
product: CC(F)(S)CP=N
reaction energy: 8 ± 1 kcal/mol
barrier: 80 ± 1 kcal/mol

---

reactant: C[C@@]1(S)C[C@H](F)C[C@@H]1O
product: C[C@@]1(S)C=CC[C@@H]1O.F
reaction energy: 11 ± 1 kcal/mol
barrier: 54 ± 1 kcal/mol

reactant: C[C@@]1(S)C[C@H](F)C[C@@H]1O
product: C[C@@]1(S)CC=C[C@@H]1O.F
reaction energy: 12 ± 1 kcal/mol
barrier: 58 ± 1 kcal/mol

reactant: C[C@@]1(S)C[C@H](F)C[C@@H]1O
product: C[C@]1(S)C=C[C@@H](F)C1.O
reaction energy: 11 ± 1 kcal/mol
barrier: 67 ± 1 kcal/mol

reactant: C[C@@]1(S)C[C@H](F)C[C@@H]1O
product: CC(=S)[C@@H](O)C[C@H](C)F
reaction energy: 9 ± 1 kcal/mol
barrier: 74 ± 1 kcal/mol

reactant: C[C@@]1(S)C[C@H](F)C[C@@H]1O
product: C[C@@H](S)C[C@H](F)CC=O
reaction energy: 8 ± 1 kcal/mol
barrier: 84 ± 1 kcal/mol

reactant: C[C@@]1(S)C[C@H](F)C[C@@H]1O
product: C[C@@H](F)C[C@@](C)(S)C=O
reaction energy: 7 ± 1 kcal/mol
barrier: 90 ± 1 kcal/mol

---

reactant: C=COC(C)Br.F[C@@H]1C[C@@H]1S
product: C[C@H](O[C@@H](C)Br)S[C@H]1C[C@H]1F
reaction energy: -27 ± 1 kcal/mol
barrier: 39 ± 1 kcal/mol

reactant: C=COC(C)Br.F[C@@H]1C[C@@H]1S
product: C[C@@H](Br)OCCS[C@H]1C[C@H]1F
reaction energy: -24 ± 1 kcal/mol
barrier: 63 ± 1 kcal/mol

---

reactant: CCC#C/C(=N\CC)C(N)O
product: CCC#C/C(C=O)=N\CC.N
reaction energy: 13 ± 1 kcal/mol
barrier: 41 ± 1 kcal/mol

reactant: CCC#C/C(=N\CC)C(N)O
product: CCC=C=C=NCC.NC=O
reaction energy: 14 ± 1 kcal/mol
barrier: 52 ± 1 kcal/mol

reactant: CCC#C/C(=N\CC)C(N)O
product: C/C=N\C(=C=CCC)C(N)O
reaction energy: 5 ± 1 kcal/mol
barrier: 54 ± 1 kcal/mol

reactant: CCC#C/C(=N\CC)C(N)O
product: CCC#C/C(C=N)=N\CC.O
reaction energy: 14 ± 1 kcal/mol
barrier: 59 ± 1 kcal/mol

reactant: CCC#C/C(=N\CC)C(N)O
product: CC/N=C1\C=C(CC)OC1N
reaction energy: -27 ± 1 kcal/mol
barrier: 78 ± 1 kcal/mol

reactant: CCC#C/C(=N\CC)C(N)O
product: C=NC(=C=C(C)CC)C(N)O
reaction energy: 6 ± 1 kcal/mol
barrier: 79 ± 1 kcal/mol

---

reactant: CC1(S)OOO1.CCC1CN1O
product: CC(=O)S.CCC1N(O)C[O+]1[O-]
reaction energy: -37 ± 1 kcal/mol
barrier: 39 ± 1 kcal/mol

---

reactant: C/N=C/N=C\C#N
product: CN1C=NC1C#N
reaction energy: 10 ± 1 kcal/mol
barrier: 35 ± 1 kcal/mol

reactant: C/N=C/N=C\C#N
product: C=N/C=N\C=C=N
reaction energy: 21 ± 1 kcal/mol
barrier: 52 ± 1 kcal/mol

reactant: C/N=C/N=C\C#N
product: CN1C=NC=C=N1
reaction energy: 50 ± 1 kcal/mol
barrier: 52 ± 1 kcal/mol

reactant: C/N=C/N=C\C#N
product: CN=C=NC=C=N
reaction energy: 20 ± 1 kcal/mol
barrier: 61 ± 1 kcal/mol